[1,3] hydrogen shift, calculated reaction energy (gas phase, electronic energies; closed-shell steps only)

(reaction energy; kcal/mol)
- NC(=O)C(N)=C(N)N → N=C([NH3+])/C(N)=C(/N)[O-]: 31.1 ± 0.6
- N/C=C1\CB[SiH2]C1 → N=CC1CB[SiH2]C1: -0.6 ± 0.5
- CC(=O)CCC(C=O)P(C)C → CC(=O)CC/C(=C/O)P(C)C: 5.8 ± 0.8
- CNC=C=C=C(C)F → C/N=C/C=C=C(C)F: -11.6 ± 0.6
- C=C1CNC(N)=C1C=O → C=C1CN=C([NH3+])/C1=C\[O-]: 34.7 ± 0.6
- O=CCC[N+](=O)[O-] → O=CC/C=[N+](\[O-])O: 13.1 ± 0.5
- COC(=O)CC(C=O)C(C)C → CO/C(O)=C\C(C=O)C(C)C: 28.2 ± 0.5
- C/C=C(\C)C=C=CO → C/C=C(C)/C=C/C=O: -29.7 ± 0.3
- CS(=O)(=O)C(C=O)CC(F)F → C=S(=O)(O)C(C=O)CC(F)F: 45.7 ± 0.8
- CC(CN)CC(O)=S → CC(CN)CC(=O)S: -1.4 ± 0.6
- CC(=O)CC(F)C=O → C=C(O)CC(F)C=O: 12.3 ± 0.6
- C/N=C1/CCOS1 → CNC1=CCOS1: 9.8 ± 0.5
- NC1=NC1Cl → N=C1NC1Cl: 9.6 ± 0.4
- CC#CCCC=O → CC#CC/C=C\O: 7.2 ± 0.3
- C[C@]1(S)CO[C@@](C)(N)CN1 → C[C@]1([S-])CO[C@@](C)(N)C[NH2+]1: 16.8 ± 0.7